Calculated reactions, lowest barriers found (electronic energies, gas phase; reactants and products apart)

O=C1C=C(C(F)(F)F)C(=O)O1.c1c[nH]cn1
- O=C=C[C@](C(=O)O)([C@H]1C=NC=N1)C(F)(F)F: activation energy 35.8 ± 1.1 kcal/mol, energy change 17.8 ± 1.1 kcal/mol
- O=C1OC(=O)[C@H](C(F)(F)F)[C@H]1[C@H]1C=NC=N1: activation energy 47.2 ± 1.1 kcal/mol, energy change -10.9 ± 1.1 kcal/mol
- O=C1C[C@]([C@H]2C=NC=N2)(C(F)(F)F)C(=O)O1: activation energy 47.5 ± 1.1 kcal/mol, energy change -10.5 ± 1.1 kcal/mol
- O=C1OC2=C(C(F)(F)F)[C@H]1[C@@H]1N=CN[C@@H]1O2: activation energy 57.7 ± 1.1 kcal/mol, energy change 56.9 ± 1.1 kcal/mol
- O=C1OC(OC2CN=CN2)=C=C1C(F)(F)F: activation energy 69.7 ± 1.1 kcal/mol, energy change 59.3 ± 1.2 kcal/mol

C=CC1=CC(=O)OC1=O.CS
- CSC/C=C1\CC(=O)OC1=O: activation energy 25.8 ± 0.8 kcal/mol, energy change -19.8 ± 0.8 kcal/mol
- C=C/C(=C/C(=O)SC)C(=O)O: activation energy 37.4 ± 0.8 kcal/mol, energy change -7.3 ± 0.8 kcal/mol
- C=C/C(=C/C(=O)O)C(=O)SC: activation energy 39.8 ± 0.8 kcal/mol, energy change -7.5 ± 0.8 kcal/mol
- C/C=C1\C(=O)OC(=O)C1SC: activation energy 47.1 ± 0.8 kcal/mol, energy change -20.3 ± 0.8 kcal/mol
- CSCCC1=CC(=O)OC1=O: activation energy 49.5 ± 0.8 kcal/mol, energy change -21.5 ± 0.8 kcal/mol

S=CC1NS1
- S=C/C=[NH+]/[S-]: activation energy 24.7 ± 2.1 kcal/mol, energy change -9.4 ± 0.3 kcal/mol
- N1S[C@H]2S[C@@H]12: activation energy 46.9 ± 0.3 kcal/mol, energy change 2.8 ± 0.3 kcal/mol
- N1[C@H]2SS[C@@H]12: activation energy 47.2 ± 2.0 kcal/mol, energy change -1.8 ± 0.4 kcal/mol

C=C(CC)C(C)SS
- C=CC(=C)CC.SS: activation energy 53.4 ± 0.6 kcal/mol, energy change 23.6 ± 0.6 kcal/mol

CC1=C([SiH](C)N)C1
- C=C1C[C-]1[SiH](C)[NH3+]: activation energy 50.1 ± 0.5 kcal/mol, energy change 47.7 ± 0.5 kcal/mol
- CC(C)=C=[Si](C)N: activation energy 60.0 ± 2.1 kcal/mol, energy change 2.2 ± 0.5 kcal/mol
- CCC#C[SiH](C)N: activation energy 71.6 ± 2.1 kcal/mol, energy change -21.1 ± 0.5 kcal/mol
- CC1=CC1.C[SiH]=N: activation energy 76.4 ± 0.5 kcal/mol, energy change 58.6 ± 0.5 kcal/mol
- C=C=C(C)[SiH](C)N: activation energy 80.8 ± 0.5 kcal/mol, energy change -14.7 ± 0.5 kcal/mol

N=NC1C=C(O)N1
- N#N.OC1C=CN1: activation energy 25.0 ± 0.5 kcal/mol, energy change -47.0 ± 0.5 kcal/mol
- N=N/C=C\C(=N)O: activation energy 32.9 ± 0.5 kcal/mol, energy change -22.4 ± 0.5 kcal/mol
- N=NC(N)C=C=O: activation energy 50.5 ± 0.5 kcal/mol, energy change -16.2 ± 0.5 kcal/mol
- NN1[C@H]2C(O)=N[C@H]21: activation energy 61.0 ± 0.5 kcal/mol, energy change 17.4 ± 0.5 kcal/mol
- N=NC1CC(=O)N1: activation energy 62.7 ± 0.5 kcal/mol, energy change -30.6 ± 0.5 kcal/mol

N#Cc1ccc(/C=N\O)cc1
- N#CC1=CC/C(=C\N=O)C=C1: activation energy 51.2 ± 0.8 kcal/mol, energy change 41.4 ± 2.1 kcal/mol
- N#Cc1ccc([C]NO)cc1: activation energy 77.1 ± 0.8 kcal/mol, energy change 38.2 ± 0.8 kcal/mol

O/C=N\O
- N=C=O.O: activation energy 39.5 ± 0.3 kcal/mol, energy change -38.5 ± 0.3 kcal/mol
- [O-]/[NH+]=C\O: activation energy 54.8 ± 0.3 kcal/mol, energy change 11.2 ± 0.3 kcal/mol
- O[C]NO: activation energy 71.2 ± 0.3 kcal/mol, energy change 32.8 ± 0.3 kcal/mol

C=CC(=C)C.O=C1C=CC(=O)O1
- CC1=CC[C@H]2C(=O)OC(=O)[C@H]2C1: activation energy 13.2 ± 0.5 kcal/mol, energy change -44.6 ± 0.5 kcal/mol
- CC1=CCOC2(C=CC(=O)O2)C1: activation energy 28.6 ± 0.5 kcal/mol, energy change -17.7 ± 0.5 kcal/mol
- CC1=CCC2(C=CC(=O)O2)OC1: activation energy 31.2 ± 0.5 kcal/mol, energy change -17.7 ± 0.5 kcal/mol
- C/C1=C/CC(=O)/C=C\C(=O)OC1: activation energy 55.6 ± 0.5 kcal/mol, energy change -5.1 ± 0.5 kcal/mol
- C=C[C@]1(C)C[C@H]2C=C(OC2=O)O1: activation energy 56.6 ± 0.5 kcal/mol, energy change 50.1 ± 0.5 kcal/mol
- C=C(C)[C@H]1C[C@@H]2C=C(OC2=O)O1: activation energy 57.8 ± 0.5 kcal/mol, energy change 51.4 ± 0.5 kcal/mol
- C=C(C)/C=C\C1CC(=O)OC1=O: activation energy 73.8 ± 2.1 kcal/mol, energy change -21.1 ± 0.5 kcal/mol

C=CC1=CC(=O)OC1=O.CNC
- C/C=C1\CC(=O)OC1=O.C=NC: activation energy 29.5 ± 0.9 kcal/mol, energy change -4.8 ± 0.8 kcal/mol

N=CNC(F)Cl
- Cl.N=C/N=C\F: activation energy 37.3 ± 0.5 kcal/mol, energy change 18.0 ± 0.4 kcal/mol
- Cl.N=C/N=C/F: activation energy 40.6 ± 0.4 kcal/mol, energy change 17.3 ± 0.4 kcal/mol
- N/C=N/C(F)Cl: activation energy 45.3 ± 0.4 kcal/mol, energy change -2.4 ± 0.4 kcal/mol
- F.N=C/N=C\Cl: activation energy 53.9 ± 0.5 kcal/mol, energy change 16.5 ± 0.4 kcal/mol
- F.N=C/N=C/Cl: activation energy 57.5 ± 0.5 kcal/mol, energy change 17.6 ± 0.4 kcal/mol
- C#N.NC(F)Cl: activation energy 70.1 ± 0.4 kcal/mol, energy change 11.8 ± 0.4 kcal/mol

C=C(S)C(C)O.OB1C2=CNP12
- CC(O)C(=[SH+])Cc1c[nH]p[b-]1O: activation energy -2.5 ± 2.2 kcal/mol, energy change -49.7 ± 2.2 kcal/mol